Computed reactions, easiest found (gas phase, electronic energies; reactants and products apart; closed-shell steps only)

reaction, barrier, reaction energy (kJ/mol)
C=CCSC(=O)Cc1ccc(C(F)(F)F)cc1>>C=CCOC(=S)Cc1ccc(C(F)(F)F)cc1,188 ± 5,54 ± 5
C=CCSC(=O)Cc1ccc(C(F)(F)F)cc1>>C=C=C.O=C(S)Cc1ccc(C(F)(F)F)cc1,301 ± 10,153 ± 5
Brc1ccc[nH]1.CO>>BrC1C=CC=N1.CO,185 ± 2,60 ± 2
Brc1ccc[nH]1.CO>>COC1CC=C(Br)N1,235 ± 2,7 ± 2
Brc1ccc[nH]1.CO>>COC1(Br)C=CCN1,240 ± 2,-14 ± 2
Brc1ccc[nH]1.CO>>COC1(Br)CC=CN1,243 ± 2,-20 ± 2
Brc1ccc[nH]1.CO>>COC1C=C(Br)NC1,244 ± 2,26 ± 2
Brc1ccc[nH]1.CO>>CO[C@H]1C=CN[C@@H]1Br,247 ± 3,15 ± 2
B[C@]1(OC)C[C@@]1(S)SC>>BC(CC(=S)SC)OC,122 ± 9,-64 ± 3
B[C@]1(OC)C[C@@]1(S)SC>>COC12[BH2-]SC1([SH+]C)C2,160 ± 3,94 ± 3
B[C@]1(OC)C[C@@]1(S)SC>>BC(C)(OC)C(=S)SC,259 ± 3,-66 ± 3
O=C(Cc1ccncc1)SCC1CC1>>O/C(=C\c1ccncc1)SCC1CC1,289 ± 4,66 ± 4
O=C(Cc1ccncc1)SCC1CC1>>C=CCCSC(=O)Cc1ccncc1,295 ± 4,-23 ± 4
O=C(Cc1ccncc1)SCC1CC1>>C=C(C)CSC(=O)Cc1ccncc1,305 ± 9,-35 ± 4
O=C(Cc1ccncc1)SCC1CC1>>O=C(/C=C1\C=CN=CC1)SCC1CC1,391 ± 4,114 ± 4
O=C1CC=CCS1>>C=CC=C.O=C=S,184 ± 2,39 ± 2
O=C1CC=CCS1>>O=C=C/C=C\CS,269 ± 2,106 ± 2
O=C1CC=CCS1>>OC1=CC=CCS1,274 ± 2,48 ± 2
O=C1CC=CCS1>>O=CC/C=C\C=S,301 ± 2,106 ± 2
O=C1CC=CCS1>>O[C@]12C[C@H]1C=CS2,358 ± 9,100 ± 2
O=C1CC=CCS1>>O=CC1C=CCS1,461 ± 2,46 ± 2
CSC(=O)Cc1ccc(C#N)cc1>>CSC(=O)/C=C1\C=CC(C#N)=CC1,379 ± 4,119 ± 4
CSC(=O)Cc1ccc(C#N)cc1>>N#CC1=CCC2=CC1CSC(=O)C2,401 ± 4,180 ± 4
CSC(=O)Cc1ccc(C#N)cc1>>C=S.N#Cc1ccc(CC=O)cc1,511 ± 4,171 ± 4